Retro-[4+2] cycloaddition: 5 computed examples (electronic energies, gas phase; products apart; closed-shell steps only)

(barrier, reaction energy; kcal/mol)
C1=CO[C@H]2CO[C@H]2C=1 | C#CC=O.C1=COC1 | 40.7 ± 0.3 | 10.5 ± 0.3
C[C@]1(F)NN=C([SiH3])[C@@H](O)O1 | CC(=O)F.N=N/C([SiH3])=C/O | 42.2 ± 0.7 | 28.6 ± 0.7
CC[C@]12N=C[C@H]1CO2 | C=O.CCC1=NC=C1 | 53.3 ± 0.6 | 45.0 ± 0.6
CCC1=NOCCO1 | C=C.CCC(=O)N=O | 62.9 ± 0.6 | 38.6 ± 2.1
COCC1=COC=C(N)N1 | C#CCOC.N=C(N)C=O | 74.7 ± 0.7 | 27.1 ± 0.7